Calculated relative energies of isomers, eV (gas phase, electronic energies; best shapes found; machine-learned potential)

C/C(C=O)=C\C=S < C=C(C=O)/C=C/S < C=C(C=O)/C=C\S < O=C[C@@H]1C[C@H]2S[C@@H]12 < O=CC1=CC(S)C1 < O/C=C1/C=C(S)C1 < O/C=C1\C[C@@H]2S[C@H]12 < O=CC1=C[SH+][CH-]C1
0.00, 0.16 ± 0.02, 0.20 ± 0.02, 0.60 ± 0.02, 0.64 ± 0.02, 0.96 ± 0.02, 0.97 ± 0.02, 2.31 ± 0.02

---

C=C=N/C(C=C)=C/Cl < C#C/N=C(\C=C)CCl < C=C=NC1=C(C)C1Cl < C#C/N=C1\[C@@H](C)[C@@H]1Cl < CC1C=C=N/C1=C\Cl
0.00, 0.38 ± 0.02, 1.11 ± 0.02, 1.45 ± 0.02, 1.67 ± 0.09

---

C=CCC(O)C(N)=O < C[C@H]1C[C@@H](O)C(=N)O1 < N[C@@]1(O)CC=C[C@H]1O < C=C(N)C(O)CC=O < N[C@@]12C[C@@H](C[C@H]1O)O2
0.00, 0.08 ± 0.03, 0.44 ± 0.02, 0.70 ± 0.02, 1.08 ± 0.02

---

C=C/C=C(/C)CCC=O < C=C/C=C(\C)CCC=O < C[C@@]12C=CCO[C@@H]1CC2 < C=COC/C=C\C(=C)C < CC1(/C=C\CO)C=CC1
0.00, 0.01 ± 0.02, 0.14 ± 0.02, 0.89 ± 0.02, 1.13 ± 0.02